[4+2] cycloaddition, calculated (gas phase, electronic energies; relative to separate molecules; closed-shell steps only; machine-learned potential, ±0.8 kcal/mol)

(barrier, reaction energy; kcal/mol)
N#C/C=C\F.c1ccncc1 | F[C@@H]1C=C=N[C@@H]2C=CC=N[C@H]12 | 58.8 | +48.3
C1=CCC=C1.N#C/C=C\CN | NC[C@@H]1C=C=N[C@@H]2CC=C[C@H]12 | 46.0 | +18.9
CC(=O)O/C=C\C#N.O=CO | CC(=O)O[C@@H]1C=C=N[C@@H](O)O1 | 52.7 | +45.0
C=CC(=C)C.CO/C=C\C#N | CO[C@@H]1CC(C)=CC[C@@H]1C#N | 26.6 | -40.4
CC(=O)/C=C\C#N.O=CO | CC(=O)[C@@H]1C=C=N[C@H](O)O1 | 48.4 | +43.5
N#C/C=C/Cl.c1cc[nH]c1 | Cl/C=C/C1=N[C@@H]2C=C[C@H]1N2 | 35.6 | +19.1
N#C/C=C\N.c1ccoc1 | N[C@@H]1C=C=N[C@@H]2C=CO[C@H]12 | 52.2 | +38.9
C=CO.N#C/C=C/F | O[C@@H]1C[C@@H](F)C=C=N1 | 30.1 | +12.6
N#C/C=C/Br.O=CO | O[C@@H]1N=C=C[C@@H](Br)O1 | 55.6 | +43.1
N#C/C=C\F.c1ccncc1 | F[C@@H]1C=C=N[C@@H]2C=CN=C[C@H]12 | 58.6 | +47.8
C1=CCC=C1.N#C/C=C\c1cccs1 | N#C[C@@H]1[C@H](c2cccs2)[C@H]2C=C[C@@H]1C2 | 16.9 | -22.9
N#C/C=C\O.c1cc[nH]c1 | O[C@@H]1C=C=N[C@H]2NC=C[C@@H]12 | 50.8 | +42.9
N#C/C=C\OC(F)(F)F.c1cc[nH]c1 | FC(F)(F)O[C@@H]1C=C=N[C@@H]2NC=C[C@@H]21 | 44.8 | +34.2
Clc1cccnc1.O=c1[nH][nH]nc1Cl | O=C1NNN2[C@@H]3N=C[C@@H](C=C3Cl)[C@@]12Cl | 40.7 | +13.2
C#N.CC/C=C\C#N | CCC1C=C=NC=N1 | 46.7 | +32.8
N#C/C=C\Br.Oc1ccccc1 | OC1=C[C@@H]2C=C[C@H]1C(/C=C\Br)=N2 | 47.5 | +24.1
C=CC=C.CC(=O)/C=C\C#N | C=C[C@@H]1CN=C=C[C@@H]1C(C)=O | 45.3 | +19.8
CC/C=C/C#N.Oc1ccccc1 | CC[C@@H]1[C@@H](C#N)[C@H]2C=C[C@]1(O)C=C2 | 36.8 | +5.3
C=CC=C.N#C/C=C\S | N#C[C@@H]1CC=CC[C@@H]1S | 24.9 | -40.0
C=CC(=C)C.N#C/C=C/CF | CC1=CC[C@@H](CF)[C@H](C#N)C1 | 20.6 | -45.5
C=C/C=C\OC.N#C/C=C\c1ccco1 | CO[C@@H]1C=CC[C@@H](C#N)[C@H]1c1ccco1 | 24.2 | -36.0
C#N.CS(=O)(=O)/C=C\C#N | CS(=O)(=O)C1C=C=NC=N1 | 44.0 | +26.1
C=CC(=C)C.N#C/C=C\[SiH3] | CC1=CCN=C(/C=C\[SiH3])C1 | 30.4 | -26.9
C=P.CC#C/C=C/C#N | CC1=C=CC(C#N)CP1 | 12.8 | -24.4
C=C/C=C\OC.CC(C)/C=C/C#N | CO[C@@H]1C=CC[C@H](C(C)C)[C@H]1C#N | 23.8 | -37.3